Computed reactions, easiest found (gas phase, electronic energies; products apart; machine-learned potential, ±2 kJ/mol)

# C=CC=C=CPN

| product | barrier (kJ/mol) | reaction energy (kJ/mol) | kind |
|---|---|---|---|
| C=C/C=C\C=P\N | 150 | -77 | [1,3] hydrogen shift |
| NP/C=C1\C=CC1 | 160 | -1 | ring closure (ring of 4) |
| C/C=C\C1=P(N)=C1 | 161 | -25 |  |
| C/C=C\C#CPN | 203 | -15 | [1,5] hydrogen shift |
| C=CC#CC=P.N | 223 | 115 | loss of ammonia |